Addition, calculated barrier and reaction energy (gas phase, electronic energies; relative to separate molecules; closed-shell steps only)

barrier, reaction energy in kJ/mol
- C=CC1CN1.N → C[C@@H](N)[C@H]1CN1: 226 ± 2, -75 ± 2
- CC#CC1CN1.CC(=O)O → CC(=C=C1CN1)OC(C)O: 254 ± 3, 78 ± 3
- C=C(F)C(=S)Cl.OCC(Cl)Br → OCC(Cl)(Br)C/C(F)=C(\S)Cl: 208 ± 3, -82 ± 3
- C=C/C=C\OC.OCCC1CN1 → C=C[C@@H](COC)OCC[C@@H]1CN1: 267 ± 4, -27 ± 4
- CN.COC(=O)C1CN1 → CO[C@@](O)(CN)[C@@H]1CN1: 353 ± 3, -5 ± 3
- C=[O+][O-].OCC1CN1 → [O-]OC[NH+]1CC1CO: -21 ± 2, -56 ± 2
- C=C1PC1CC.CSC(C)CS → CC[C@@H]1P[C@@]1(C)[C@H](S)[C@@H](C)SC: 349 ± 4, -127 ± 4
- C#CC1CCC1.N=C(O)C(N)O → N=C(O)C(N)O/C=C/C1CCC1: 240 ± 4, -109 ± 4
- C=CCC1CN1.[SiH4] → C[C@@H]([SiH3])C[C@@H]1CN1: 225 ± 2, -125 ± 2
- C=C(C)C1CN1.C=CC=C → C=C[C@@H](C)CC(=C)[C@@H]1CN1: 165 ± 3, -83 ± 3